Loss of ethylene: 12 computed examples (gas phase, no zero-point energy; products apart; closed-shell steps only)

barrier, reaction energy in kJ/mol
CCN(C#CF)CC | C=C.CCN=C=CF | 176 ± 2 | -6 ± 2
CCN(C#CF)CC | C=C.CCNC#CF | 319 ± 2 | 94 ± 2
C=C(ON)N([SiH3])CC | C/C(=N/[SiH3])ON.C=C | 227 ± 2 | 48 ± 2
CCO/C(C)=C\CS | C=C.CC(=O)CCS | 192 ± 2 | 19 ± 2
CCOC#C/N=N\C | C/N=N\C=C=O.C=C | 131 ± 3 | -59 ± 2
C=CC(CC)C(O)O | C/C=C/C(O)O.C=C | 254 ± 1 | 99 ± 1
C#CC(CC)C(=O)Br | C=C.C=C=CC(=O)Br | 233 ± 2 | 96 ± 2
CCC/C(CCl)=N/OCl | C=C.C=C(CCl)NOCl | 261 ± 3 | 128 ± 3
CCC(F)(Cl)C(C)=O | C/C(O)=C(/F)Cl.C=C | 289 ± 2 | 182 ± 2
C=CC(CC)C(O)O | C/C=C\C(O)O.C=C | 258 ± 1 | 106 ± 1
CCO/C(=C/SC)CC | C=C.CCC(=O)CSC | 208 ± 3 | 33 ± 3
C=C(C)C(=O)C#CCCC | C=C.C=C=CC(=O)C(=C)C | 246 ± 2 | 115 ± 2